Calculated reaction energies (gas phase, no zero-point energy; relative to separate molecules; from a machine-learned potential, ±0.03 eV)

reactant: O=C/C=C\Cl.c1ccoc1
product: O=C[C@H]1[C@@H](Cl)[C@H]2C=C[C@@H]1O2
reaction energy: -0.49 eV

reactant: O=C/C=C\Cl.c1ccoc1
product: O=C[C@H]1[C@@H](Cl)[C@@H]2C=C[C@H]1O2
reaction energy: -0.47 eV

reactant: O=C/C=C\Cl.c1ccoc1
product: O=C=C[C@H](Cl)[C@@H]1CC=CO1
reaction energy: -0.39 eV

reactant: O=C/C=C\Cl.c1ccoc1
product: O=C/C=C(\Cl)C1C=CCO1
reaction energy: -0.30 eV

reactant: O=C/C=C\Cl.c1ccoc1
product: O=C=C[C@H](Cl)[C@H]1C=COC1
reaction energy: -0.32 eV

reactant: O=C/C=C\Cl.c1ccoc1
product: O=C/C(=C\Cl)C1C=CCO1
reaction energy: -0.27 eV

reactant: CS(=O)/C=C\C=O.c1ccoc1
product: CS(=O)C1C2C=CC(O2)C1C=O
reaction energy: -0.63 eV

reactant: CS(=O)/C=C\C=O.c1ccoc1
product: CS(=O)C(C=C=O)C1C=COC1
reaction energy: -0.44 eV

reactant: O=C/C=C/CCO.c1ccoc1
product: OCC/C=C/[C@H]1O[C@@H]2C=C[C@H]1O2
reaction energy: 0.23 eV

reactant: O=C/C=C/CCO.c1ccoc1
product: O/C=C\C(CCO)c1ccco1
reaction energy: -0.65 eV

reactant: O=C/C=C/CCO.c1ccoc1
product: OCCC/C=C\Oc1ccoc1
reaction energy: 0.04 eV